Lowest calculated barriers found (gas phase, no zero-point energy; products apart)

CN1COC(=O)OC1O
→ CN(C=O)CO.O=C=O: activation energy 23.4 ± 0.6 kcal/mol, ΔE = -18.4 ± 0.6 kcal/mol  (loss of carbon dioxide)
→ CNCOC(=O)OC=O: activation energy 41.0 ± 0.6 kcal/mol, ΔE = 2.0 ± 0.6 kcal/mol
→ CN(COC=O)C(=O)O: activation energy 66.8 ± 0.6 kcal/mol, ΔE = -16.4 ± 0.6 kcal/mol

BOC#CC(C)(CO)C(=N)N
→ BOC=C=C(C)C(=N)N.C=O: activation energy 46.0 ± 0.8 kcal/mol, ΔE = 11.4 ± 0.8 kcal/mol  (loss of formaldehyde)
→ BOC#CC(C)(C#N)CO.N: activation energy 66.0 ± 0.8 kcal/mol, ΔE = 15.1 ± 0.8 kcal/mol  (loss of ammonia)
→ BOC=C=C(C)CO.N=C=N: activation energy 67.5 ± 0.8 kcal/mol, ΔE = 17.1 ± 0.8 kcal/mol
→ BOC1=CC(C)(CO)C(N)=N1: activation energy 68.5 ± 2.2 kcal/mol, ΔE = -41.2 ± 0.8 kcal/mol
→ BOC1=CC(C)(CO)C(=N)N1: activation energy 84.9 ± 0.8 kcal/mol, ΔE = -35.1 ± 0.8 kcal/mol

C=C=COCCC
→ C#CC.CCC=O: activation energy 50.4 ± 0.3 kcal/mol, ΔE = 2.7 ± 0.3 kcal/mol
→ C=CC1CCCO1: activation energy 57.0 ± 2.0 kcal/mol, ΔE = -28.1 ± 0.3 kcal/mol
→ C=C(C=O)CCC: activation energy 68.0 ± 0.3 kcal/mol, ΔE = -35.1 ± 0.3 kcal/mol  ([1,3] shift of a group)
→ C=C=CO.C=CC: activation energy 72.3 ± 0.3 kcal/mol, ΔE = 16.7 ± 0.3 kcal/mol  (loss of propene)
→ C=C=COC(C)C: activation energy 90.4 ± 0.3 kcal/mol, ΔE = -2.9 ± 0.3 kcal/mol